Lowest calculated barriers found (electronic energies, gas phase; products apart; from a machine-learned potential)

reaction, barrier, reaction energy (kcal/mol)
O=N[C@](F)(C(=O)F)[C@@H]1[C@H]2NN21 >> N=C/N=C\C(F)(N=O)C(=O)F  26.3 ± 2.2  -50.5 ± 0.8
O=N[C@](F)(C(=O)F)[C@@H]1[C@H]2NN21 >> N=N/C=C/C(F)(N=O)C(=O)F  37.7 ± 2.1  -32.5 ± 0.8
C[C@H]1N[Si@@H](F)[C@@H]1C >> C/C=C/C.N=[SiH]F  49.4 ± 0.5  46.6 ± 0.5
C[C@H]1N[Si@@H](F)[C@@H]1C >> CC(=N)C(C)[SiH2]F  70.2 ± 0.5  16.0 ± 0.5
C[C@H]1N[Si@@H](F)[C@@H]1C >> CCC(C)/N=[SiH]\F  100.3 ± 0.5  29.9 ± 0.5
C#CC(C)(N)N(C)C >> CC(N)=C=CN(C)C  53.9 ± 0.6  -7.8 ± 0.6
C#CC(C)(N)N(C)C >> C=C1NC1(C)N(C)C  88.8 ± 0.6  2.5 ± 0.6
C=C(NO)O/C(F)=N\O >> CC1(NO)ON=C(F)O1  33.2 ± 0.6  -24.0 ± 0.6
C=C(NO)O/C(F)=N\O >> C=C=NO.O=C(F)NO  35.4 ± 0.7  1.5 ± 0.6
C=C(NO)O/C(F)=N\O >> O=C(C/C(F)=N\O)NO  44.8 ± 0.7  -33.9 ± 0.6
C=C(NO)O/C(F)=N\O >> C=C1NOC(F)(NO)O1  51.4 ± 0.6  -15.7 ± 0.6
C=C(NO)O/C(F)=N\O >> C/C(=N/O)O/C(F)=N\O  52.9 ± 0.6  -17.4 ± 0.6